Lowest calculated barriers found (gas phase, no zero-point energy; relative to separate molecules; closed-shell steps only; from a machine-learned potential, ±0.8 kcal/mol)

CC(=O)O/C=C\N(C)C.c1ccoc1
- CC(=O)O[C@@H]1[C@H](N(C)C)[C@@H]2C=C[C@H]1O2: reaction energy -10 kcal/mol, activation energy 27 kcal/mol
C=CC/C=C/N(C)C.c1ccoc1
- CN(C)/C=C/C=C/CC1C=COC1: reaction energy -12 kcal/mol, activation energy 42 kcal/mol
C#CC/C=C/N(C)C.c1ccoc1
- CN(C)/C=C/CC1=C[C@@H]2C=C[C@H]1O2: reaction energy -13 kcal/mol, activation energy 29 kcal/mol
CN(C)/C=C/N.c1ccoc1
- CN(C)[C@@H](C=N)[C@H]1CC=CO1: reaction energy -7 kcal/mol, activation energy 37 kcal/mol
- CN(C)[C@@H](C=N)[C@@H]1C=COC1: reaction energy -6 kcal/mol, activation energy 43 kcal/mol
- CN(C)CC(N)c1ccoc1: reaction energy -23 kcal/mol, activation energy 82 kcal/mol
CN(C)/C=C\Cl.NN
- CN(C)C(CCl)NN: reaction energy -22 kcal/mol, activation energy 53 kcal/mol
CN(C)/C=C/c1cccs1.NN
- CN(C)C(/C=C1\CC=CS1)NN: reaction energy 4 kcal/mol, activation energy 40 kcal/mol
- CN(C)C(Cc1cccs1)NN: reaction energy -15 kcal/mol, activation energy 50 kcal/mol
- CN(C)/C=C/C1(NN)CC=CS1: reaction energy -1 kcal/mol, activation energy 61 kcal/mol
- CN(C)CC(NN)c1cccs1: reaction energy -11 kcal/mol, activation energy 64 kcal/mol
COC/C=C/N(C)C.NN
- COCCC(NN)N(C)C: reaction energy -16 kcal/mol, activation energy 53 kcal/mol
CN(C)/C=C/C1CCC1.NN
- CN(C)C(CC1CCC1)NN: reaction energy -17 kcal/mol, activation energy 54 kcal/mol